Isomers by computed energy, kcal/mol (gas phase, electronic energies; best shapes found; from a machine-learned potential, ±0.6 kcal/mol)

| isomer | energy |
|---|---|
| CC1CCN=C(Br)CO1 | 0 |
| CC1CCNC(Br)=CO1 | 4 |
| C=CC(C)OCC(=N)Br | 12 |
| C=CC(C)O/C=C(/N)Br | 21 |

| isomer | energy |
|---|---|
| CCC(C)CNC(C)=O | 0 |
| CCCC(C)/N=C(/C)O | 13 |
| CCC(C)C/N=C(\C)O | 14 |

| isomer | energy |
|---|---|
| C=C1NCC1(O)COC | 0 |
| C#CC(O)(CN)COC | 10 |
| C=C1OC1(CN)COC | 13 |

| isomer | energy |
|---|---|
| N=CC(O)OC=O | 0 |
| O[C@@H]1C=N[C@@H](O)O1 | 3 |
| O=C/N=C\C(O)O | 8 |